Loss of ketene, calculated (gas phase, no zero-point energy; products apart, ions in contact; closed-shell steps only; machine-learned potential, ±0.6 kcal/mol)

barrier, reaction energy in kcal/mol
- CC#C/C(C)=C(\[O-])OC(C)=O → C=C=O.CC#C/C(C)=C(\[O-])O: 71.3, 33.3
- C#CO[C@]1(C)C[C@H]1Cl → C=C=O.CC1=C(Cl)C1: 44.6, 6.0
- C=C(SC)C(C)C(C)=O → C/C=C(\C)SC.C=C=O: 60.9, 29.3
- C=CCC(=C)C(C)(Cl)C(C)=O → C=C=O.C=CC/C(C)=C(/C)Cl: 69.3, 24.7
- C=C(O)C(=O)PCCl → C=C=O.O=CPCCl: 105.0, 25.9
- CC#C/C(C)=C(\[O-])OC(C)=O → C=C=O.CC=C=C(C)C(=O)[O-]: 50.6, 15.6